Loss of methane: 6 computed examples (electronic energies, gas phase; closed-shell steps only; ±0.6 kcal/mol)

(barrier; kcal/mol)
CC(/C=C\O)CN → C.NC/C=C/C=O: 69.9
CCC1(C)CCC(N)=N1 → C.CCC1=NC(N)=CC1: 77.2
C[C@@H]1C=C(N)C[C@H]1C → C.CC1C=CC(N)=C1: 78.4
C=C(OC)C(N)/C(C)=N/N → C.C=C(OC)C(N)C#[N+][NH-]: 89.7
CC(C)=NP(C)C → C.C=C=NP(C)C: 100.7
C=N[C@@](C)(N)[C@@H](N)CC → C.C=NC(=N)C(N)CC: 102.8